Calculated start, saddle point and product (gas phase, electronic energies; machine-learned potential, ±0.7 kcal/mol)

C#CCC(C)OS(C)(=O)=O → C#C/C=C\C.CS(=O)(=O)O

Start (Å)
C -1.91 -0.50 -0.45
C -0.41 -0.39 -0.36
O -0.14 0.81 0.44
S 1.08 1.69 -0.04
C 0.95 2.93 1.19
O 2.29 0.96 0.13
O 0.79 2.25 -1.32
C 0.25 -1.56 0.35
C 0.07 -2.81 -0.40
C -0.09 -3.82 -1.03
H -2.34 -0.56 0.55
H -2.18 -1.40 -1.00
H -2.33 0.37 -0.96
H 0.03 -0.25 -1.34
H -0.00 3.43 1.09
H 1.77 3.62 1.01
H 1.06 2.46 2.17
H 1.31 -1.35 0.47
H -0.19 -1.66 1.35
H -0.22 -4.71 -1.59

Saddle point (Å), 52 kcal/mol above the start
C -1.46 -0.61 -1.57
C -0.05 -0.60 -1.18
O -0.36 0.73 0.76
S 0.72 1.74 0.53
C 0.66 2.80 1.93
O 2.01 1.08 0.53
O 0.44 2.54 -0.64
C 0.57 -1.59 -0.40
C -0.10 -2.84 -0.12
C -0.64 -3.88 0.10
H -2.05 -1.26 -0.93
H -1.48 -1.04 -2.58
H -1.86 0.39 -1.61
H 0.56 0.23 -1.52
H -0.31 3.28 1.95
H 1.45 3.54 1.82
H 0.81 2.21 2.83
H 1.66 -1.60 -0.41
H 0.32 -0.77 0.43
H -1.12 -4.81 0.30

Product (Å), 9 kcal/mol from the start
C -1.06 -0.59 -2.06
C 0.29 -0.90 -1.50
O -0.05 0.51 1.40
S 0.70 1.75 0.78
C 0.55 2.82 2.16
O 2.07 1.42 0.57
O -0.06 2.26 -0.31
C 0.58 -1.91 -0.66
C -0.38 -2.86 -0.20
C -1.18 -3.67 0.22
H -1.81 -1.29 -1.71
H -1.02 -0.64 -3.15
H -1.35 0.42 -1.79
H 1.10 -0.24 -1.78
H -0.50 3.00 2.35
H 1.05 3.75 1.88
H 1.05 2.36 3.01
H 1.60 -2.04 -0.32
H 0.04 -0.24 0.78
H -1.88 -4.39 0.57

Changing bonds at start, saddle and product (Å; atoms numbered as listed): C2–O3 1.46, 2.37, 3.23; C8–H19 1.09, 1.20, 2.27; O3–H19 2.63, 1.68, 0.98


C=C(Cl)C(=O)C/C=N/C → C[N+]1=CCC([O-])=C(Cl)C1 (ring closure (ring of 6))

Start (Å)
C 1.30 1.57 0.78
C 2.01 0.43 0.78
Cl 3.32 0.20 1.87
C 1.72 -0.72 -0.13
O 2.30 -1.77 -0.01
C 0.63 -0.54 -1.18
C -0.73 -0.74 -0.58
N -1.55 0.21 -0.48
C -2.83 -0.09 0.13
H 0.46 1.70 0.12
H 1.55 2.36 1.47
H 0.82 -1.30 -1.93
H 0.68 0.45 -1.64
H -0.96 -1.75 -0.22
H -2.96 0.55 1.01
H -2.94 -1.14 0.43
H -3.63 0.17 -0.57

Saddle point (Å), 29 kcal/mol above the start
C 0.52 1.24 0.27
C 1.63 0.42 0.50
Cl 2.30 0.37 2.11
C 1.80 -0.72 -0.33
O 2.60 -1.64 -0.21
C 0.67 -0.83 -1.39
C -0.66 -0.78 -0.71
N -0.94 0.17 0.09
C -2.16 0.25 0.86
H 0.39 1.66 -0.73
H 0.24 1.93 1.05
H 0.80 -1.76 -1.94
H 0.75 0.01 -2.08
H -1.38 -1.59 -0.85
H -1.90 0.26 1.92
H -2.82 -0.59 0.65
H -2.67 1.18 0.62

Product (Å), 23 kcal/mol from the start
C 0.28 1.05 0.43
C 1.50 0.22 0.63
Cl 2.55 0.72 1.92
C 1.82 -0.80 -0.22
O 2.78 -1.58 -0.29
C 0.70 -0.96 -1.33
C -0.63 -0.79 -0.76
N -0.86 0.17 0.06
C -2.15 0.40 0.70
H 0.33 1.80 -0.37
H 0.00 1.56 1.35
H 0.82 -1.93 -1.82
H 0.89 -0.17 -2.07
H -1.45 -1.48 -0.96
H -2.04 0.25 1.77
H -2.89 -0.29 0.30
H -2.46 1.42 0.50

Bond lengths, start to saddle to product (Å; atoms in order): C1–N8 3.40, 1.81, 1.49


COC(C)(CN)N=S → C=N.CO/C(C)=N/S

Start (Å)
C -1.81 0.45 -1.54
O -1.03 -0.55 -0.92
C -0.14 -0.08 0.06
C 0.91 0.85 -0.52
C 0.49 -1.40 0.62
N 1.46 -1.31 1.67
N -0.93 0.49 1.14
S -0.23 1.42 2.20
H -2.30 1.08 -0.80
H -2.57 -0.08 -2.12
H -1.21 1.06 -2.22
H 1.35 0.38 -1.40
H 0.48 1.81 -0.81
H 1.69 1.06 0.21
H 0.94 -1.87 -0.26
H -0.34 -2.02 0.94
H 2.25 -0.72 1.43
H 1.06 -0.97 2.54

Saddle point (Å), 22 kcal/mol above the start
C -1.89 0.38 -1.77
O -1.28 -0.32 -0.69
C -0.36 0.40 0.03
C 0.71 1.09 -0.77
C 0.88 -1.72 0.89
N 1.32 -1.44 2.08
N -0.56 0.47 1.29
S 0.57 1.23 2.31
H -2.39 1.27 -1.41
H -2.62 -0.30 -2.20
H -1.16 0.65 -2.53
H 0.98 0.49 -1.64
H 0.37 2.06 -1.12
H 1.58 1.26 -0.13
H 1.45 -1.38 0.04
H 0.02 -2.36 0.75
H 1.73 -0.48 2.23
H 0.72 -1.69 2.86

Product (Å), -2 kcal/mol from the start
C -1.28 0.71 -2.58
O -0.64 -0.05 -1.57
C 0.15 0.61 -0.68
C 0.79 1.89 -1.14
C -0.23 -2.66 2.44
N 0.52 -2.16 3.34
N 0.30 0.02 0.43
S 1.34 0.71 1.59
H -1.90 1.50 -2.15
H -1.91 0.02 -3.12
H -0.56 1.16 -3.27
H 1.28 1.75 -2.10
H 0.04 2.68 -1.25
H 1.53 2.22 -0.41
H -0.39 -2.09 1.52
H -0.73 -3.62 2.54
H 1.18 -0.29 2.47
H 0.59 -2.78 4.14

Bond lengths, start to saddle to product (Å; atoms in order): C3–C5 1.56, 2.60, 4.53; N6–H17 1.01, 1.06, 2.16; S8–H17 3.36, 2.07, 1.34